Calculated reaction energies (electronic energies, gas phase; products apart; ±0.5 kcal/mol)

reactant: C/C(=N\S)OCS
product: C=S.CC(=O)NS
reaction energy: 9.6 kcal/mol

reactant: C/C(=N\S)OCS
product: CC(=O)N(S)CS
reaction energy: -13.7 kcal/mol

reactant: C/C(=N\S)OCS
product: C/C(O)=N\S.C=S
reaction energy: 18.0 kcal/mol

reactant: C/C(=N\S)OCS
product: C/C(=[NH+]\[S-])OCS
reaction energy: 12.2 kcal/mol

reactant: C/C(=N\S)OCS
product: C/C(S)=N\S.C=O
reaction energy: 20.2 kcal/mol